Isomers by computed energy, kcal/mol (electronic energies, gas phase; best shapes found; machine-learned potential, ±0.5 kcal/mol)

isomer,energy
C=C=NP(O)OC,0.0
COP1N=C1CO,28.9
C=C/[N+]([O-])=P\OC,65.3
COP1=C(C)[N+]=1[O-],66.5
C=C(N=O)POC,74.3
C=C1N(O)P1OC,74.7